Isomers, calculated energies in kcal/mol (gas phase, no zero-point energy; best shapes found; from a machine-learned potential, ±0.6 kcal/mol)

O=C1NC(O)N=C1F  0.0
N=C(F)C(=O)NC=O  0.3
O=C1NCON=C1F  44.4
OC1=NCON=C1F  52.5
C=NC(=O)/C(F)=N\O  64.5
C=NC(=O)C(F)N=O  79.2